Calculated reactions (gas phase, no zero-point energy; reactants and products apart; closed-shell steps only; ±0.02 eV)

CC#CC(=[CH2:1])[O:2][CH2:3][OH:4] → CC#CC([CH3:1])=[O:2].[CH2:3]=[O:4] (loss of formaldehyde): broken O2–C3, O4–H5; formed C1–H5; barrier 1.45 eV   ΔE = 0.16 eV

C=[C:1](C#[C:2]C)[O:3][CH2:4]O → C=[C:1]=C=[CH:2]C.O[CH:4]=[O:3] (loss of formic acid): broken C1–O3, C4–H5; formed C2–H5; barrier 2.17 eV   ΔE = 0.03 eV

C=C(OC[OH:3])[C:1]#[C:2]C → C=C1OC[O:3]/[C:1]1=[CH:2]/C (rearrangement): broken O3–H4; formed C1–O3, C2–H4; barrier 2.75 eV   ΔE = -1.00 eV

OCOC(C#C[CH3:2])=[CH2:1] → OCOC(=C=C=[CH2:2])[CH3:1] ([1,5] hydrogen shift): broken C2–H3; formed C1–H3; barrier 2.85 eV   ΔE = 0.20 eV

* * *

C[C:1](C)=[NH:2].C[N:3](C)[CH3:4] → C[C:1](C)([NH:2][CH3:4])[N:3](C)C (two become one): broken N3–C4; formed C1–N3, N2–C4; barrier 3.27 eV   ΔE = -0.38 eV

CN(C)[CH3:3].C[C:1](C)=[NH:2] → CN(C)[CH2:3][C:1](C)(C)[NH2:2] (addition): broken C3–H4; formed C1–C3, N2–H4; barrier 3.63 eV   ΔE = -0.70 eV

* * *

CN(C)C.C[CH:1]=[NH:2] → CN(C)C.C[C:1]#[N:2].[H:3][H:4] (loss of hydrogen): broken C1–H3, N2–H4; formed H3–H4; barrier 2.34 eV   ΔE = 0.61 eV

CN(C)C.[CH:1]([CH3:2])=[NH:3] → CN(C)C.[CH4:2].[CH:1]#[N:3] (loss of methane): broken C1–C2, N3–H4; formed C2–H4; barrier 2.88 eV   ΔE = 0.28 eV

C[CH:1]=[NH:2].C[N:3](C)[CH3:4] → C[CH:1]([NH:2][CH3:4])[N:3](C)C (two become one): broken N3–C4; formed C1–N3, N2–C4; barrier 3.12 eV   ΔE = -0.59 eV

CN(C)[CH3:3].C[CH:1]=[NH:2] → CN(C)[CH2:3][CH:1](C)[NH2:2] (addition): broken C3–H4; formed C1–C3, N2–H4; barrier 3.77 eV   ΔE = -0.87 eV